Easiest reactions found, calculated (electronic energies, gas phase; relative to separate molecules; ±2 kcal/mol)

Reactions of C=N/C(S)=C\C.CC(C)=CN=S

| product | reaction energy (kcal/mol) | barrier (kcal/mol) |
|---|---|---|
| C=N[C@]1(S)[C@H](C)SN=CC1(C)C | -46.6 | 10.8 |
| C=N/C(=C\C)S/[SH]=N/C=C(C)C | -4.3 | 18.3 |
| C=N/C(=C\C)SS/N=C\C(C)C | -37.8 | 18.3 |
| C=C/C(S)=N\CC(C)(C)/C=N/S | -33.4 | 23.1 |
| C=C(C)/C=[N+](\[S-])C/N=C(\S)CC | -30.3 | 35.6 |